O=C(O)CN=C=S with 12 partners: lowest computed barriers found (electronic energies, gas phase; reactants and products apart; closed-shell steps only; ±3 kJ/mol)

- phosphoric acid → O=P(O)(O)O.OC(O)=CN=C=S (barrier 41 kJ/mol, reaction energy 80 kJ/mol)
- formic acid → O=COC(O)(O)CN=C=S (barrier 67 kJ/mol, reaction energy 3 kJ/mol)
- vinyl alcohol → O=CCC(O)(O)CN=C=S (barrier 92 kJ/mol, reaction energy -53 kJ/mol)
- hydrogen cyanide → N=COC(=O)CN=C=S (barrier 96 kJ/mol, reaction energy -8 kJ/mol)
- furan → O=C(O)CN1C(=S)[C@H]2C=C[C@@H]1O2 (barrier 128 kJ/mol, reaction energy 9 kJ/mol)
- dimethylamine → CN(C)C(O)(O)CN=C=S (barrier 129 kJ/mol, reaction energy -17 kJ/mol)
- phenol → O=C(O)CN1C(=S)[C@@H]2C=C[C@@]1(O)C=C2 (barrier 140 kJ/mol, reaction energy 46 kJ/mol)
- hydroxylamine → NOC(=S)NCC(=O)O (barrier 140 kJ/mol, reaction energy -89 kJ/mol)
- 1,3-butadiene → OC1(CN=C=S)CC=CCO1 (barrier 142 kJ/mol, reaction energy -51 kJ/mol)
- ethanol → CCOC(O)(O)CN=C=S (barrier 151 kJ/mol, reaction energy -16 kJ/mol)
- imidazole → O=C(O)/C=N\C(=S)C1CN=CN1 (barrier 181 kJ/mol, reaction energy 53 kJ/mol)
- trimethylphosphine → CP(C)C/C(S)=N\CC(=O)O (barrier 311 kJ/mol, reaction energy -16 kJ/mol)